Lowest calculated barriers found (gas phase, no zero-point energy; relative to the pair in contact; products in contact; machine-learned potential, ±0.7 kcal/mol)

# CS(=O)(=O)CCl.C[C+](C)C
* CC(C)C[O+]=S(C)(=O)CCl, barrier 16.8 kcal/mol, ΔE 0.9 kcal/mol  (addition)

# CC(C)(C)CCl.C[C+](C)C
* CC(C)(C)C.C[C+](C)CCl, barrier 23.9 kcal/mol, ΔE 7.2 kcal/mol  (substitution at carbon)